Loss of methylamine: 8 computed examples (gas phase, no zero-point energy; closed-shell steps only; from a machine-learned potential)

barrier in kJ/mol
C=C1C[C@@H](C)S[C@]1(O)NC | C=C1CC(C)SC1=O.CN | 147 ± 3
CCCC(O)(Br)NC | CCCC(=O)Br.CN | 161 ± 2
CC/C=C/C(C)(C)ON | CC/C=C/C(C)=O.CN | 301 ± 9
CCC(N)CONC | CCC(N)C=O.CN | 301 ± 2
CCCC(C)(CBr)NC | CC/C=C(\C)CBr.CN | 308 ± 3
CNC(C)OCS | C=COCS.CN | 316 ± 2
C=CC(C)CCN | C=CC(=C)C.CN | 355 ± 9
C/N=N/[C@@](O)(CN)[C@H](C)S | C/N=N/C(=O)C(C)S.CN | 402 ± 3